Lowest calculated barriers found (gas phase, no zero-point energy; reactants and products apart; ±0.6 kcal/mol)

product, barrier, reaction energy (kcal/mol)

Start: C=CO.O=C(F)CCF
O=CCC(O)(F)CCF	23.7	-13.7
C=COC(=O)CCF.F	32.1	-5.3
C=COC(O)(F)CCF	40.6	-4.2
OCCO/C(F)=C\CF	53.3	12.9